Calculated reactions, lowest barriers found (electronic energies, gas phase; reactants and products apart; closed-shell steps only; machine-learned potential)

Start: C=C1ON2CC12.CONC(N)O
* CON[C@@H](N)O[C@@]1(C)ON2C[C@H]21, reaction energy -20.4 ± 0.8 kcal/mol   Ea = 44.3 ± 0.8 kcal/mol  (addition)
* CO[NH+](C[C-]1ON2CC12)C(N)O, reaction energy 48.3 ± 0.8 kcal/mol   Ea = 58.8 ± 0.8 kcal/mol  (addition)
* CON[C@@H](O)[NH2+]C[C-]1ON2C[C@@H]12, reaction energy 57.6 ± 0.8 kcal/mol   Ea = 61.7 ± 0.9 kcal/mol  (addition)

---

Start: C=C(CBr)C(C)(C)SC
* C=S.CC(C)=C(C)CBr, reaction energy 24.1 ± 0.7 kcal/mol   Ea = 40.6 ± 0.6 kcal/mol
* C=C(C)C(=C)CBr.CS, reaction energy 19.8 ± 0.7 kcal/mol   Ea = 62.3 ± 2.1 kcal/mol  (loss of methanethiol)

---

Start: NC#CC1=CC1.NNC#CCl
* NC#C[C@@H]1C[C@H]1C(Cl)=C=NN, reaction energy -69.6 ± 0.8 kcal/mol   Ea = 17.2 ± 0.8 kcal/mol  (addition)

---

Start: CC1=CCC(=O)PC1CN
* CC1=CC[C@@]2(O)NC[C@@H]1P2, reaction energy -2.9 ± 0.7 kcal/mol   Ea = 50.8 ± 0.7 kcal/mol
* C=N.CC1=CPC(=O)CC1, reaction energy 21.5 ± 0.7 kcal/mol   Ea = 51.7 ± 0.7 kcal/mol
* CC1=C(CN)PC(=O)CC1, reaction energy 0.2 ± 0.7 kcal/mol   Ea = 54.6 ± 0.7 kcal/mol
* C[C@@H]1[C@@H](CN)P2C(=O)C[C@H]12, reaction energy 10.5 ± 0.7 kcal/mol   Ea = 55.5 ± 2.1 kcal/mol
* CC(=C/CC(O)=P)/C=C/N, reaction energy 19.9 ± 0.7 kcal/mol   Ea = 56.8 ± 0.7 kcal/mol
* C=C/C(C)=C/CN.O=C=P, reaction energy 32.2 ± 0.7 kcal/mol   Ea = 58.6 ± 0.7 kcal/mol  (retro-[4+2] cycloaddition)
* C/C=C(/C)C(CN)P=C=O, reaction energy 10.6 ± 0.7 kcal/mol   Ea = 76.9 ± 0.7 kcal/mol
* C[C@@H]1[C@@H]2CC(=O)P[C@H]1CN2, reaction energy -7.1 ± 0.7 kcal/mol   Ea = 100.6 ± 0.8 kcal/mol

---

Start: C=CN(C)OC.N[N+]1=C=C([O-])C1
* C=CN(C)C1(OC)C(=O)CN1N, reaction energy -88.3 ± 0.8 kcal/mol   Ea = 20.9 ± 0.8 kcal/mol

---

Start: C/N=C(\C)C=S.NC#CN=S
* C/C(=C\[S-])N(C)/[S+]=N\C#CN, reaction energy -13.3 ± 2.1 kcal/mol   Ea = -2.1 ± 2.1 kcal/mol  (addition)
* C/N=C(\C)C(S)NC#CN=S, reaction energy -16.5 ± 2.1 kcal/mol   Ea = 31.3 ± 2.1 kcal/mol  (addition)